Calculated reactions and barriers (gas phase, no zero-point energy; reactants and products apart; closed-shell steps only)

CC/[C:1](F)=C(\C)[O:2][CH2:3][NH2:4]>>CC[CH:1](F)C(C)=[O:2].[CH2:3]=[NH:4]
broken O2-C3, N4-H5; formed C1-H5
barrier 38.5 ± 0.6 kcal/mol   energy change 4.5 ± 0.6 kcal/mol

CC/C(F)=C(\C)[O:1][CH2:2][NH2:3]>>CC/C(F)=C(\C)[OH:1].[CH2:2]=[NH:3]
broken O1-C2, N3-H4; formed O1-H4
barrier 46.7 ± 0.6 kcal/mol   energy change 14.2 ± 0.6 kcal/mol

CC/[C:1](F)=[C:2](\C)OC[NH2:3]>>CC[C@:1]1(F)[C@@H:2](C)OC[NH:3]1
broken N3-H4; formed C1-N3, C2-H4
barrier 79.6 ± 2.1 kcal/mol   energy change -18.2 ± 0.7 kcal/mol


C[N:1]1C[B:2]2[O:3][CH:4]12>>C[N:1]1C[B:2]1[CH:4]=[O:3]
broken N1-C4, B2-O3; formed N1-B2
barrier 18.7 ± 0.5 kcal/mol   energy change -35.5 ± 0.5 kcal/mol


C/C(=C\C(C)O)C/N=[C:1](/[OH:2])[F:3]>>C/C(=C\C(C)O)CN=[C:1]=[O:2].[FH:3]
broken C1-F3, O2-H4; formed F3-H4
barrier 37.2 ± 0.8 kcal/mol   energy change -2.3 ± 0.8 kcal/mol


CC/[C:1](CO)=C(/C)[NH:2][OH:3]>>CC[C:1](CO)(C(C)=[NH:2])[OH:3]
broken N2-O3; formed C1-O3
barrier 44.2 ± 0.7 kcal/mol   energy change -44.8 ± 0.6 kcal/mol

CC/C(=C(\NO)[CH3:3])[CH2:1][OH:2]>>CCC(C(NO)=[CH2:3])=[CH2:1].[OH2:2]
broken C1-O2, C3-H4; formed O2-H4
barrier 61.0 ± 0.7 kcal/mol   energy change 10.6 ± 0.6 kcal/mol

CC/[C:1](CO)=[C:2](/C)N[OH:3]>>CC[C@@H:1](CO)[C@@:2]1(C)N[O:3]1
broken O3-H4; formed C1-H4, C2-O3
barrier 68.6 ± 0.7 kcal/mol   energy change 2.2 ± 0.6 kcal/mol

CC/[C:1](C[OH:2])=[C:3](/C)NO>>CC[C@:1]1([C@@H:3](C)NO)C[O:2]1
broken O2-H4; formed C1-O2, C3-H4
barrier 73.6 ± 0.7 kcal/mol   energy change 9.4 ± 0.7 kcal/mol


C[Si](C)(C)C[OH:3].O=C1C2=C1[C:2]2=[CH2:1]>>C[Si](C)(C)C[O:3][C:2]1([CH3:1])C2=C1C2=O
broken O3-H4; formed C1-H4, C2-O3
barrier 47.4 ± 0.9 kcal/mol   energy change -27.0 ± 0.9 kcal/mol

C=C1C2=C1[C:1]2=[O:2].C[Si](C)(CO)[CH3:3]>>C=C1C2=C1[C:1]2([OH:2])[CH2:3][Si](C)(C)CO
broken C3-H4; formed C1-C3, O2-H4
barrier 76.9 ± 0.8 kcal/mol   energy change -5.7 ± 0.8 kcal/mol


C=C[C@@]1(C)C(=O)[C@@:2](C=C)([Cl:3])[NH:1]1>>C=CC1(C)C(=O)[C:2](C=C)=[N:1]1.[ClH:3]
broken N1-H4, C2-Cl3; formed Cl3-H4
barrier 23.9 ± 0.8 kcal/mol   energy change 10.1 ± 0.8 kcal/mol

C=C[C@:1]1(C)[NH:2][C@@:3](Cl)(C=C)[C:4]1=O>>C=C[C:1](C)=[NH:2].C=C[C:3](Cl)=[C:4]=O
broken C1-C4, N2-C3
barrier 63.2 ± 0.8 kcal/mol   energy change 19.2 ± 0.8 kcal/mol


C=[C:1]=C/C=[CH:2]/C(CC)[SH:3]>>C=[C:1]1C=C[CH2:2]C(CC)[S:3]1
broken S3-H4; formed C1-S3, C2-H4
barrier 51.9 ± 2.1 kcal/mol   energy change -33.5 ± 0.6 kcal/mol

CCC(S)/[CH:2]=C/C=C=[CH2:1]>>CCC(S)[CH2:2]/C=C\C#[CH:1]
broken C1-H3; formed C2-H3
barrier 52.2 ± 0.6 kcal/mol   energy change 2.4 ± 0.6 kcal/mol

C=[C:1]=C/C=[CH:2]/C(S)[CH2:3]C>>C=[CH:1]/C=C\[C@@H:2]1[C@@H](S)[C@@H:3]1C
broken C3-H4; formed C1-H4, C2-C3
barrier 66.1 ± 0.6 kcal/mol   energy change -4.0 ± 0.6 kcal/mol

CCC(S)/[CH:4]=[CH:3]/[CH:2]=C=[CH2:1]>>C([CH3:1])#[CH:2].CCC(S)[C:4]#[CH:3]
broken C2-C3, C4-H5; formed C1-H5
barrier 75.2 ± 0.6 kcal/mol   energy change 41.2 ± 0.6 kcal/mol


CC(N)[N:1](C=C=O)[CH2:2][OH:3]>>CC(N)[NH:1]C=C=O.[CH2:2]=[O:3]
broken N1-C2, O3-H4; formed N1-H4
barrier 43.7 ± 0.6 kcal/mol   energy change 20.8 ± 0.6 kcal/mol

CC(N)[N:1](C=[C:2]=O)[CH2:3][OH:4]>>CC(N)/[N:1]=C/[CH:2]=O.[CH2:3]=[O:4]
broken N1-C3, O4-H5; formed C2-H5
barrier 45.4 ± 0.7 kcal/mol   energy change 9.6 ± 0.6 kcal/mol

CC(N(CO)[CH:2]=[C:3]=O)[NH2:1]>>CC1N(CO)[CH2:2][C:3](=O)[NH:1]1
broken N1-H4; formed N1-C3, C2-H4
barrier 54.6 ± 0.7 kcal/mol   energy change -35.2 ± 0.6 kcal/mol

CC(N)[N:1](C=[C:2]=O)[CH2:3][OH:4]>>CC(N)/[N:1]=C\[CH:2]=O.[CH2:3]=[O:4]
broken N1-C3, O4-H5; formed C2-H5
barrier 55.9 ± 0.7 kcal/mol   energy change 15.6 ± 0.6 kcal/mol

N[CH:2]([CH3:1])[N:3](C=[C:4]=O)CO>>N[CH:2]=[CH2:1].O=[CH:4]/C=[N:3]/CO
broken C1-H5, C2-N3; formed C4-H5
barrier 58.8 ± 0.7 kcal/mol   energy change 13.2 ± 0.6 kcal/mol


O[BH:1][N:2]1C[CH:3]1[F:4]>>C1[N:2]=[CH:3]1.O[BH:1][F:4]
broken B1-N2, C3-F4; formed B1-F4
barrier 38.2 ± 0.4 kcal/mol   energy change 8.4 ± 0.4 kcal/mol

O[BH:1][N:2]1C(F)[CH2:3]1>>O/[B:1]=[N:2]/C(F)[CH3:3]
broken B1-H4, N2-C3; formed C3-H4
barrier 61.5 ± 0.4 kcal/mol   energy change -12.4 ± 0.4 kcal/mol

OB[N:1]1[CH2:2][CH:3]1F>>OB/[N:1]=[C:3](/F)[CH3:2]
broken N1-C2, C3-H4; formed C2-H4
barrier 63.8 ± 2.0 kcal/mol   energy change -25.4 ± 0.4 kcal/mol

OB[N:1]1[CH2:2][CH:3]1[F:4]>>OB/[N:1]=[CH:3]/[CH2:2][F:4]
broken N1-C2, C3-F4; formed C2-F4
barrier 71.2 ± 0.4 kcal/mol   energy change -7.7 ± 0.4 kcal/mol

O[BH:1][N:2]1C(F)[CH2:3]1>>FC1[N:2]=[CH:3]1.O[BH2:1]
broken B1-N2, C3-H4; formed B1-H4
barrier 74.8 ± 0.4 kcal/mol   energy change 58.9 ± 0.4 kcal/mol

O[BH:1][N:2]1C[CH:3]1F>>F[C:3]1=[N:2]C1.O[BH2:1]
broken B1-N2, C3-H4; formed B1-H4
barrier 75.8 ± 0.4 kcal/mol   energy change 63.4 ± 0.4 kcal/mol


CS[SiH2:1]CC(=O)C[C:2](O)=[NH:3]>>CS[Si@@H:1]1CC(=O)C[C@@H:2](O)[NH:3]1
broken Si1-H4; formed Si1-N3, C2-H4
barrier 44.2 ± 0.7 kcal/mol   energy change -25.4 ± 0.7 kcal/mol

CS[SiH2]CC(=O)C[C:1](=[NH:2])[OH:3]>>CS[SiH2]CC(=O)C[C:1]#[N:2].[OH2:3]
broken C1-O3, N2-H4; formed O3-H4
barrier 64.6 ± 0.7 kcal/mol   energy change 12.2 ± 0.7 kcal/mol

CS[SiH2]CC(=[O:1])[CH2:2]C(=N)O>>CS[SiH2]C/C([OH:1])=[CH:2]/C(=N)O
broken C2-H3; formed O1-H3
barrier 65.7 ± 0.7 kcal/mol   energy change 0.5 ± 0.7 kcal/mol

CS[SiH2]C[C:1](CC(O)=[NH:3])=[O:2]>>CS[SiH2]C[C:1]1([OH:2])CC(O)=[N:3]1
broken N3-H4; formed C1-N3, O2-H4
barrier 72.1 ± 0.7 kcal/mol   energy change 20.0 ± 0.7 kcal/mol

CS[SiH2]CC(=O)[CH2:1][C:2](=N)[OH:3]>>CS[SiH2]CC(=O)[CH3:1].N=[C:2]=[O:3]
broken C1-C2, O3-H4; formed C1-H4
barrier 84.5 ± 0.7 kcal/mol   energy change 3.2 ± 0.7 kcal/mol

CS[SiH2]CC(=O)[CH2:1][C:2](O)=[NH:3]>>CS[SiH2]CC(=O)[CH3:1].O[C:2]#[N:3]
broken C1-C2, N3-H4; formed C1-H4
barrier 107.7 ± 0.7 kcal/mol   energy change 27.9 ± 0.7 kcal/mol


CCC1=NC(Cl)=C(C)[N:1](C)[NH:2]1>>CCC(/N=C(Cl)\C(C)=[N:1]/C)=[NH:2]
broken N1-N2
barrier 30.1 ± 0.8 kcal/mol   energy change -9.6 ± 0.8 kcal/mol

CCC1=NC(Cl)=[C:1](C)N(C)[NH:2]1>>CCC1=[N:2]N(C)[CH:1](C)C(Cl)=N1
broken N2-H3; formed C1-H3
barrier 49.6 ± 0.8 kcal/mol   energy change -7.7 ± 0.8 kcal/mol

CN1N[C:2](C[CH3:1])=NC(Cl)=[C:3]1C>>CN1N[C:2]2(C[CH2:1]2)N=C(Cl)[CH:3]1C
broken C1-H4; formed C1-C2, C3-H4
barrier 69.3 ± 0.8 kcal/mol   energy change 14.8 ± 0.8 kcal/mol


BCC1C(=C)[NH:2]1.CCN(CC)[BH2:1]>>BCC1C(=C)[NH+:2]1[BH2-:1]N(CC)CC
formed B1-N2
barrier 2.3 ± 0.8 kcal/mol   energy change -2.0 ± 0.8 kcal/mol